Computed reactant, transition state and product (electronic energies, gas phase; ±0.03 eV)

C#CC(C)/C(CO)=N\C → C#C[C@@H](C)[C@@]1(NC)CO1

Start (Å)
C -2.841 -0.227 0.235
C -1.720 -0.315 -0.196
C -0.350 -0.388 -0.715
C -0.258 0.236 -2.110
C 0.586 0.253 0.302
C 0.891 1.723 0.161
O 1.664 2.195 1.225
N 1.100 -0.341 1.300
C 0.806 -1.745 1.539
H -3.831 -0.154 0.612
H -0.081 -1.443 -0.792
H -0.577 1.276 -2.098
H 0.762 0.184 -2.485
H -0.909 -0.307 -2.793
H 1.409 1.893 -0.788
H -0.062 2.264 0.109
H 1.818 1.416 1.780
H -0.269 -1.922 1.603
H 1.214 -2.376 0.747
H 1.265 -2.045 2.476

Saddle point (Å), 2.01 eV above the start
C -2.836 0.139 0.490
C -1.769 -0.082 -0.020
C -0.474 -0.354 -0.645
C -0.451 0.064 -2.121
C 0.603 0.358 0.132
C 0.779 1.857 0.160
O 0.563 2.097 1.472
N 1.369 -0.314 0.942
C 1.164 -1.676 1.407
H -3.768 0.353 0.952
H -0.297 -1.429 -0.589
H -0.677 1.121 -2.224
H 0.529 -0.133 -2.554
H -1.197 -0.506 -2.668
H 1.785 2.121 -0.238
H 0.042 2.301 -0.535
H 1.891 0.322 1.543
H 0.151 -1.798 1.789
H 1.343 -2.393 0.610
H 1.868 -1.867 2.209

Product (Å), +0.62 eV from the start
C -3.103 0.769 -0.331
C -2.010 0.262 -0.315
C -0.686 -0.358 -0.367
C -0.245 -0.563 -1.819
C 0.346 0.449 0.409
C 0.199 1.885 0.595
O -0.126 0.977 1.663
N 1.645 -0.119 0.394
C 1.748 -1.396 1.096
H -4.069 1.210 -0.324
H -0.765 -1.333 0.121
H -0.131 0.402 -2.312
H 0.709 -1.082 -1.855
H -0.995 -1.137 -2.358
H 1.088 2.482 0.760
H -0.648 2.400 0.163
H 2.295 0.544 0.792
H 1.289 -1.375 2.089
H 1.278 -2.184 0.510
H 2.800 -1.652 1.200

Bond lengths, start to saddle to product (Å; atoms in order): O7–H17 0.97, 2.22, 2.61; C5–O7 2.41, 2.20, 1.44; N8–H17 1.96, 1.02, 1.01